Calculated reactions, lowest barriers found (gas phase, no zero-point energy; products apart; closed-shell steps only; machine-learned potential, ±0.6 kcal/mol)

C=CC/C=C(\Br)OC
1. CO/C(Br)=C/C1CC1; energy change 6 kcal/mol, Ea = 68 kcal/mol
2. C/C=C/C=C(\Br)OC; energy change -7 kcal/mol, Ea = 79 kcal/mol

* * *

C=C(CC)CC(O)S
1. C=C(CC)CC=S.O; energy change 13 kcal/mol, Ea = 39 kcal/mol
2. C=C(C)CC.O=CS; energy change 9 kcal/mol, Ea = 41 kcal/mol
3. C=C(CC)CC=O.S; energy change 12 kcal/mol, Ea = 48 kcal/mol
4. CC[C@@H]1CS[C@H](O)C1; energy change -17 kcal/mol, Ea = 62 kcal/mol
5. CC[C@@]1(C)C[C@@H](S)O1; energy change 3 kcal/mol, Ea = 64 kcal/mol
6. C=C(/C=C/S)CC.O; energy change 10 kcal/mol, Ea = 70 kcal/mol
7. C=C(C)CC.OC=S; energy change 10 kcal/mol, Ea = 75 kcal/mol